Calculated reactions and barriers (gas phase, electronic energies; products apart; closed-shell steps only; ±3 kJ/mol)

C=C(C)[C@H:1]1[CH2:2][C@:3]1(Cl)C/C=C/C>>C=C(C)/[C:1]([CH3:2])=[C:3](\Cl)C/C=C/C
broken C1–H4, C2–C3; formed C2–H4
barrier 298 kJ/mol; ΔE -28 kJ/mol

C=C(C)[C@H]1[CH2:1][C@:2]1(Cl)[CH2:3]/C=[CH:4]/C>>C=C(C)C1[CH:1]=[C:2]1Cl.C[CH2:4]C=[CH2:3]
broken C1–H5, C2–C3; formed C4–H5
barrier 321 kJ/mol; ΔE +226 kJ/mol